Calculated barriers (gas phase, electronic energies; closed-shell steps only; machine-learned potential)

{"reactant": "CC(C)(C)CNC(=O)C(N)C#N", "reactions_kcal_mol": [{"product": "CC(C)(C)C/N=C(/O)C(N)C#N", "barrier": 51.8, "error": 0.8, "type": "[1,3] hydrogen shift"}]}
{"reactant": "COCC(N)C(=O)NCCC#N", "reactions_kcal_mol": [{"product": "C=C=N.C=NC(=O)C(N)COC", "barrier": 72.9, "error": 0.8}, {"product": "COCCN.N#CCCN=C=O", "barrier": 92.1, "error": 0.8}]}
{"reactant": "C#CC(N)C(=O)NCC(C)=O", "reactions_kcal_mol": [{"product": "C#C[C@H](N)C1=NC[C@@](C)(O)O1", "barrier": 47.7, "error": 0.8}, {"product": "C#CC(N)/C(O)=N/CC(C)=O", "barrier": 52.7, "error": 0.8}, {"product": "C=C=CN.CC(=O)CN=C=O", "barrier": 59.6, "error": 0.8}, {"product": "CC(=O)CN1CC=C(N)C1=O", "barrier": 86.5, "error": 0.8}]}
{"reactant": "C#CCNC(=O)CN", "reactions_kcal_mol": [{"product": "C=C=COC(=N)CN", "barrier": 50.4, "error": 0.6, "type": "[3,3] sigmatropic shift"}, {"product": "C#CC/N=C(/O)CN", "barrier": 52.8, "error": 0.6, "type": "[1,3] hydrogen shift"}, {"product": "C#CCNC1(O)CN1", "barrier": 65.3, "error": 0.6}, {"product": "C#CCN/C(O)=C\\N", "barrier": 67.7, "error": 0.6, "type": "[1,3] hydrogen shift"}, {"product": "C=C1CN1C(=O)CN", "barrier": 81.8, "error": 0.6}, {"product": "O=C1CNC=CCN1", "barrier": 88.7, "error": 2.1}]}
{"reactant": "CC(=O)NC(N)C(=O)NCCO", "reactions_kcal_mol": [{"product": "C/C([O-])=N/C([NH3+])C(=O)NCCO", "barrier": 41.8, "error": 0.8, "type": "[1,3] hydrogen shift"}, {"product": "CC(=N)O.N=CC(=O)NCCO", "barrier": 43.7, "error": 0.8}, {"product": "C=CO.CC(=O)NC(N)C(=N)O", "barrier": 70.4, "error": 0.8}, {"product": "C.NC(N=C=O)C(=O)NCCO", "barrier": 91.9, "error": 0.8, "type": "loss of methane"}, {"product": "CC(=O)NCN.O=C=NCCO", "barrier": 97.3, "error": 0.8}]}
{"reactant": "NC(OC(F)(F)F)C(=O)NCCF", "reactions_kcal_mol": [{"product": "F.N=CC(=O)NCCF.O=C(F)F", "barrier": 35.9, "error": 0.9}, {"product": "NC(OC(F)(F)F)/C(O)=N\\CCF", "barrier": 50.0, "error": 0.9, "type": "[1,3] hydrogen shift"}, {"product": "NCOC(F)(F)F.O=C=NCCF", "barrier": 91.5, "error": 0.9}, {"product": "C=CF.NC(=O)C(N)OC(F)(F)F", "barrier": 93.9, "error": 0.9}]}